Calculated reactions (electronic energies, gas phase; relative to separate molecules; closed-shell steps only; machine-learned potential, ±0.9 kcal/mol)

reaction, barrier (kcal/mol)
CCC[Si](C)(C)Cl.c1c[nH]cn1>>CCC.C[Si](C)(Cl)n1ccnc1,63.1
CCC[Si](C)(C)Cl.c1c[nH]cn1>>CCC[Si@@](C)(Cl)C[C@@H]1C=NCN1,69.3
CCC[Si](C)(C)Cl.c1c[nH]cn1>>CC[C@@H]([C@H]1N=CCN1)[Si](C)(C)Cl,70.3
CCC[Si](C)(C)Cl.c1c[nH]cn1>>C[C@@H](C[Si](C)(C)Cl)[C@@H]1CNC=N1,109.0